Computed reactions, easiest found (gas phase, electronic energies; reactants and products apart)

C=C=CC#CF.NOCOC=O

| product | barrier (kcal/mol) | reaction energy (kcal/mol) | kind |
|---|---|---|---|
| C=C1C=C=C(F)C(OCON)O1 | 33.8 ± 0.8 | -16.5 ± 0.8 | [4+2] cycloaddition |
| C#C[C@@H](C#CF)[C@H](O)OCON | 42.3 ± 0.8 | 2.9 ± 0.8 | addition |
| C=CC=C=C(F)C(=O)OCON | 45.0 ± 0.8 | -54.5 ± 0.8 | addition |

* * *

C=C=C(C)C(C)(C=O)CCl

| product | barrier (kcal/mol) | reaction energy (kcal/mol) | kind |
|---|---|---|---|
| CC#CCO/C=C(\C)CCl | 50.4 ± 0.7 | 18.9 ± 0.7 | [3,3] sigmatropic shift |
| C=C(C=O)/C(C)=C(/C)CCl | 60.5 ± 2.1 | -12.8 ± 0.7 | [1,3] shift of a group |
| C=C1C(=C)[C@@](C)(CCl)[C@H]1O | 66.8 ± 0.7 | 0.7 ± 0.7 |  |
| CC#CC.CC(=C=O)CCl | 72.1 ± 0.7 | 22.4 ± 0.7 |  |

* * *

C1=NC2PN2C1.N#CSNCl

| product | barrier (kcal/mol) | reaction energy (kcal/mol) | kind |
|---|---|---|---|
| N=C(SNCl)N1C=CN2PC21 | 35.4 ± 0.8 | -15.5 ± 0.8 | addition |

* * *

CC(CS)C(N)=C=CCO

| product | barrier (kcal/mol) | reaction energy (kcal/mol) | kind |
|---|---|---|---|
| C#C[C@@H](N)[C@@H](C)CS.C=O | 48.6 ± 0.7 | 25.8 ± 0.7 | loss of formaldehyde |
| C#C[C@@H](N)[C@H](C)CS.C=O | 50.9 ± 0.7 | 27.7 ± 0.7 | loss of formaldehyde |
| C=S.CCC(N)=C=CCO | 83.2 ± 0.7 | 29.2 ± 0.7 |  |
| C[C@@H](CS)[C@@H](N)C1=CCO1 | 85.2 ± 0.8 | 3.8 ± 0.7 |  |
| C=C=C(N)C(C)CS.C=O | 86.2 ± 0.7 | 23.1 ± 0.7 | loss of formaldehyde |